Isomers, calculated energies in kJ/mol (gas phase, no zero-point energy; best shapes found; from a machine-learned potential)

isomer,energy
C/N=C(/C=N/C(C)=N)CCl,0
C=C(N)/N=C/C(=C\Cl)NC,21 ± 3
C=C(N)/N=C/C(CCl)=N/C,23 ± 3
C=C(N)N=C=C(CCl)NC,83 ± 3

isomer,energy
C=C/C=C(/C)CC=O,0
C#C/C=C(/C)CCO,93 ± 1
C=C=CC1(C)CCO1,132 ± 1

isomer,energy
FCC1CNCOC1,0
C=NCC(CO)CF,42 ± 2
C=C(CF)CNCO,54 ± 2
C=NCOCCCF,77 ± 2
FC[C-]1C[NH2+]COC1,263 ± 2

isomer,energy
CC(=O)[C@@H](C(C)C)[C@H](C)O,0
CC(C)[C@H](CC=O)[C@H](C)O,31 ± 2
CC(C)/C(=C/CO)C(C)O,80 ± 2
CC(C)[C@H]1[C@H](C)O[C@H]1CO,90 ± 2
CC(C)[C@@H]([C@H](C)O)[C@@H]1CO1,116 ± 2

isomer,energy
C[C@@H]1CC(=O)[C@]1(C)Cl,0
C=C(OC)/C(Cl)=C/C,74 ± 2
COC1=C(Cl)C(C)C1,102 ± 2
COC1=C(C(C)Cl)C1,222 ± 2

isomer,energy
C=C(F)C(N)N,0
N=CC(F)CN,2 ± 2
N/C=C(/F)CN,12 ± 2